Isomers, calculated energies in kcal/mol (electronic energies, gas phase; best shapes found; machine-learned potential, ±0.4 kcal/mol)

COC1(OC)CCOC1  0.0
C=CC(O)(COC)OC  8.5
C=CC(CO)(OC)OC  8.9
COC/C=C(\CO)OC  13.2
COC1(OC)COC1C  13.4

C=C1CC(=O)C(C)=C1C  0.0
C#C/C(C)=C(/C)C(C)=O  41.8
CC=C=C(C)C(C)=C=O  44.3
CC1=C=COC(C)=C1C  59.4
C=C=C(C)C1(C)CC1=O  66.0